Computed reactions and their energies (gas phase, no zero-point energy; reactants and products apart; closed-shell steps only; from a machine-learned potential, ±3 kJ/mol)

**C=CCC=C.CC=C=CSC**
1. C=CC[C@H](C)[C@H](C)C#CSC; ΔE -104 kJ/mol  (addition)

**CB(CCl)C1CN1O**
1. CB(CCl)C/C=N/O; ΔE -91 kJ/mol
2. CCB(Cl)C1CN1O; ΔE -109 kJ/mol
3. CB(CCl)C1=NC1.O; ΔE -57 kJ/mol  (loss of water)
4. CBCCl.ON1C=C1; ΔE 273 kJ/mol

**C/C(=C/N)OC(Cl)N(C)C**
1. C=C=CN.CN(C)C=O.Cl; ΔE 128 kJ/mol
2. CC(C=N)O[C]N(C)C.Cl; ΔE 152 kJ/mol  (loss of hydrogen chloride)
3. CC(=O)[C@H](N)[C@@H](Cl)N(C)C; ΔE -38 kJ/mol  ([1,3] shift of a group)
4. C[C@H](C=N)O[C@H](Cl)N(C)C; ΔE 6 kJ/mol

**CCC1CON=C(N=C=N)O1**
1. CCC1CON/C(=N\C#N)O1; ΔE -18 kJ/mol  ([1,5] hydrogen shift)
2. C/C=C/CO/N=C(\O)N=C=N; ΔE 28 kJ/mol
3. CC/C=C/O/N=C(\O)N=C=N; ΔE 27 kJ/mol

**CC[C@H](N)[C@](C)(F)C(C)(C)Cl**
1. C=C(C)[C@@](C)(F)[C@@H](N)CC.Cl; ΔE 62 kJ/mol  (loss of hydrogen chloride)
2. CC.CC(C)(Cl)C(C)(F)C=N; ΔE 63 kJ/mol  (loss of ethane)

**CC(C)CCN(O)C(C)C**
1. CC(C)=NCCC(C)C.O; ΔE -108 kJ/mol  (loss of water)
2. CC1CCN(C(C)C)C1.O; ΔE -119 kJ/mol  (loss of water)
3. C=CC.CC(C)CCNO; ΔE 99 kJ/mol  (loss of propene)
4. CC(C)N=O.CCC(C)C; ΔE 86 kJ/mol

**C#CC(=O)N(C)C/C(Cl)=C/C**
1. C#CC(=O)N=C.C=C(Cl)CC; ΔE 127 kJ/mol

**C[C@H]1N[C@]1(O)C=O**
1. CC(N)C(=O)C=O; ΔE -56 kJ/mol
2. CC(=N)C(O)C=O; ΔE -60 kJ/mol
3. C[C@H]1N2[C@H](O)[C@]12O; ΔE 111 kJ/mol
4. C[C@H]1NC(=O)[C@H]1O; ΔE -80 kJ/mol
5. CC1N=C1C=O.O; ΔE 116 kJ/mol  (loss of water)